Lowest calculated barriers found (gas phase, no zero-point energy; relative to separate molecules; products apart, ions in contact; closed-shell steps only; machine-learned potential)

**CC1(C#CC(=O)F)CC1**
1. CC1(C(F)=C=C=O)CC1; activation energy 53 ± 1 kcal/mol; energy change 8 ± 1 kcal/mol  ([1,3] shift of a group)
2. CC1(C2=C(F)C2=O)CC1; activation energy 60 ± 1 kcal/mol; energy change 24 ± 1 kcal/mol
3. CC1=C=C=C(F)OCC1; activation energy 74 ± 2 kcal/mol; energy change 38 ± 1 kcal/mol  ([1,5] shift of a group)
4. C[C@@]12C[C@@H]1C2=C=C(O)F; activation energy 75 ± 1 kcal/mol; energy change 47 ± 1 kcal/mol

---

**COC1=CCP1.N#CC=O**
1. COC1=PCC1OCC#N; activation energy 21 ± 1 kcal/mol; energy change -20 ± 1 kcal/mol  (addition)
2. COC1(C(=N)C=O)C=CP1; activation energy 33 ± 1 kcal/mol; energy change -9 ± 1 kcal/mol  (addition)
3. COC1(N=C=C=O)CCP1; activation energy 40 ± 1 kcal/mol; energy change 14 ± 1 kcal/mol  (addition)
4. CO[C@@]12OC=C=N[C@@H]1CP2; activation energy 44 ± 1 kcal/mol; energy change 25 ± 1 kcal/mol  ([4+2] cycloaddition)

---

**C[C@@H]1[C@@H](F)CC[C@@]12CO2**
1. CC1=CCCC12CO2.F; activation energy 57 ± 1 kcal/mol; energy change 10 ± 1 kcal/mol  (loss of hydrogen fluoride)
2. C[C@@H]1[C@@H](F)CC[C@@H]1C=O; activation energy 59 ± 2 kcal/mol; energy change -19 ± 1 kcal/mol
3. [CH2-]/[O+]=C1\CC[C@H](F)[C@H]1C; activation energy 60 ± 2 kcal/mol; energy change 44 ± 1 kcal/mol  (ring opening)
4. C[C@H]1C(CO)=CC[C@@H]1F; activation energy 61 ± 1 kcal/mol; energy change -11 ± 1 kcal/mol
5. C[C@@H]1C=CC[C@@]12CO2.F; activation energy 62 ± 1 kcal/mol; energy change 14 ± 1 kcal/mol  (loss of hydrogen fluoride)
6. OC[C@]12CC[C@H](F)[C@H]1C2; activation energy 68 ± 1 kcal/mol; energy change -5 ± 1 kcal/mol

---

**C=CC(S)(C=C)[SiH2]CN**
1. C=C/C(=C/C)S[SiH2]CN; activation energy 46 ± 1 kcal/mol; energy change -23 ± 1 kcal/mol
2. C=C[C@@]1([SiH2]CN)S[C@H]1C; activation energy 52 ± 1 kcal/mol; energy change -8 ± 1 kcal/mol
3. C=CC1(S)CCNC[SiH2]1; activation energy 56 ± 1 kcal/mol; energy change -14 ± 1 kcal/mol
4. C=C[C@@]1(S)[SiH2]CN[C@@H]1C; activation energy 58 ± 1 kcal/mol; energy change -14 ± 1 kcal/mol
5. C=C[C@@]1(S)[SiH2]CN[C@H]1C; activation energy 59 ± 1 kcal/mol; energy change -13 ± 1 kcal/mol
6. C=CC1([SiH2]CN)CCS1; activation energy 61 ± 2 kcal/mol; energy change -4 ± 1 kcal/mol
7. NC[SiH2]C1=CCCC1S; activation energy 67 ± 1 kcal/mol; energy change -22 ± 1 kcal/mol

---

**C=N[C@@](Cl)(Br)O[C@@H](P)CC**
1. C=NC(O)(Cl)Br.CCC=P; activation energy 53 ± 1 kcal/mol; energy change 13 ± 1 kcal/mol
2. CC[C@H]1O[C@](Cl)(Br)N(C)P1; activation energy 64 ± 1 kcal/mol; energy change -28 ± 1 kcal/mol
3. C=NC(Cl)(Br)OC=P.CC; activation energy 99 ± 1 kcal/mol; energy change 23 ± 1 kcal/mol  (loss of ethane)

---

**C[C@@H]1C[C@@](F)(Cl)C(C)(C)O1**
1. CC1C=C(F)C(C)(C)O1.Cl; activation energy 58 ± 1 kcal/mol; energy change 21 ± 1 kcal/mol  (loss of hydrogen chloride)
2. CC1C=C(Cl)C(C)(C)O1.F; activation energy 63 ± 1 kcal/mol; energy change 14 ± 1 kcal/mol  (loss of hydrogen fluoride)
3. C[C@@H]1C[C@@](C)(F)[C@@](C)(Cl)O1; activation energy 67 ± 1 kcal/mol; energy change -4 ± 1 kcal/mol
4. C=CCC(F)(Cl)C(C)(C)O; activation energy 67 ± 1 kcal/mol; energy change 12 ± 1 kcal/mol
5. C=C(C)[C@](F)(Cl)C[C@@H](C)O; activation energy 68 ± 1 kcal/mol; energy change 16 ± 1 kcal/mol
6. C[C@H]1OC(C)(C)[C@H](F)[C@@H]1Cl; activation energy 74 ± 1 kcal/mol; energy change 3 ± 1 kcal/mol
7. C/C=C/C(F)(Cl)C(C)(C)O; activation energy 79 ± 1 kcal/mol; energy change 10 ± 1 kcal/mol
8. C/C=C\C(F)(Cl)C(C)(C)O; activation energy 86 ± 1 kcal/mol; energy change 14 ± 1 kcal/mol

---

**CN/C(=C/O)C(C)(Br)CN**
1. Br.C=C(CN)/C(=C\O)NC; activation energy 39 ± 1 kcal/mol; energy change 16 ± 1 kcal/mol  (loss of hydrogen bromide)
2. C=N.CN/C(CO)=C(/C)Br; activation energy 51 ± 1 kcal/mol; energy change 23 ± 1 kcal/mol
3. C=N.CN/C(CO)=C(\C)Br; activation energy 58 ± 1 kcal/mol; energy change 25 ± 1 kcal/mol
4. C/N=C(/CO)C(C)(Br)CN; activation energy 66 ± 1 kcal/mol; energy change -1 ± 1 kcal/mol  ([1,3] hydrogen shift)
5. C/C=C(/C=O)NC.C=[NH2+].[Br-]; activation energy 78 ± 1 kcal/mol; energy change 14 ± 1 kcal/mol
6. C=N.CN/C(=C/O)C(C)Br; activation energy 103 ± 1 kcal/mol; energy change 21 ± 1 kcal/mol

---

**CS[C@@H]1[C@H](Cl)C1(C)C**
1. CS/C=C\C(C)(C)Cl; activation energy 41 ± 2 kcal/mol; energy change -8 ± 1 kcal/mol
2. CSC(Cl)C=C(C)C; activation energy 69 ± 2 kcal/mol; energy change -8 ± 1 kcal/mol